Computed reactions, easiest found (gas phase, electronic energies; products apart; machine-learned potential, ±0.4 kcal/mol)

Reactant: COC(C)(O)F
Product: COC(C)=O.F
Barrier: 29.4 kcal/mol
Reaction energy: -1.8 kcal/mol

Reactant: COC(C)(O)F
Product: CC(=O)F.CO
Barrier: 42.9 kcal/mol
Reaction energy: 8.0 kcal/mol

Reactant: COC(C)(O)F
Product: C=C(O)OC.F
Barrier: 47.0 kcal/mol
Reaction energy: 24.3 kcal/mol

Reactant: COC(C)(O)F
Product: CC(=O)O.CF
Barrier: 75.5 kcal/mol
Reaction energy: 1.5 kcal/mol

Reactant: COC(C)(O)F
Product: C=C(O)F.CO
Barrier: 77.3 kcal/mol
Reaction energy: 33.1 kcal/mol

Reactant: COC(C)(O)F
Product: C=C(F)OC.O
Barrier: 82.7 kcal/mol
Reaction energy: 28.2 kcal/mol

Reactant: COC(=O)CC(O)OC
Product: C=C(O)OC.COC=O
Barrier: 49.2 kcal/mol
Reaction energy: 28.3 kcal/mol

Reactant: COC(=O)CC(O)OC
Product: CO.COC(=O)CC=O
Barrier: 50.1 kcal/mol
Reaction energy: 18.9 kcal/mol

Reactant: COC(=O)CC(O)OC
Product: CO.COC1CC(=O)O1
Barrier: 61.2 kcal/mol
Reaction energy: 28.8 kcal/mol

Reactant: COC(=O)CC(O)OC
Product: CO/C(O)=C\C(O)OC
Barrier: 79.0 kcal/mol
Reaction energy: 32.1 kcal/mol